Calculated reaction energies (electronic energies, gas phase; reactants and products apart; machine-learned potential)

From C=CC(O)(O)/C=C(\S)CN
* C=CC(=O)/C=C(\S)CN.O, ΔE 2 ± 3 kJ/mol  (loss of water)
* CC1SC(CN)=CC1(O)O, ΔE -90 ± 3 kJ/mol
* C=CC(O)(O)CC(=S)CN, ΔE -26 ± 3 kJ/mol
* C[C@@H]1[C@@H](/C(S)=C\N)C1(O)O, ΔE 0 ± 3 kJ/mol
* NCC1=CC(O)(O)CCS1, ΔE -99 ± 3 kJ/mol
* C=C=C(O)/C=C(\S)CN.O, ΔE 128 ± 3 kJ/mol  (loss of water)
* C=C.NC/C(S)=C/C(=O)O, ΔE -22 ± 3 kJ/mol  (loss of ethylene)
From C[SiH2]CN(O)CO
* C=NCO.C[SiH2]O, ΔE -183 ± 2 kJ/mol
* C.ON1CO[SiH2]C1, ΔE -61 ± 2 kJ/mol  (loss of methane)
* C[SiH2]/C=N/CO.O, ΔE -86 ± 2 kJ/mol  (loss of water)
* C[SiH2]C/N=C/O.O, ΔE -141 ± 2 kJ/mol  (loss of water)
* C[SiH2]C/N=C\O.O, ΔE -130 ± 2 kJ/mol  (loss of water)
* C[SiH2]C.O=NCO, ΔE 74 ± 2 kJ/mol
From NCC(=S)N=O.S=C1CCO1
* NCC(S)(N=O)SC1=CCO1, ΔE 2 ± 9 kJ/mol  (addition)
* N/C=C(\N=O)SC1(S)CCO1, ΔE -96 ± 9 kJ/mol  (addition)
* NCC(N=O)SSC1=CCO1, ΔE -21 ± 9 kJ/mol  (addition)
* NCC(=S)NOSC1=CCO1, ΔE -7 ± 9 kJ/mol  (addition)
* O=NC(=S)CNC1(S)CCO1, ΔE -23 ± 9 kJ/mol  (addition)